Calculated relative energies of isomers, kJ/mol (electronic energies, gas phase; best shapes found; ±2 kJ/mol)

| isomer | energy |
|---|---|
| O=C(F)CCOCBr | 0 |
| O=C(Br)CCOCF | 17 |
| FC1(Br)CCOCO1 | 23 |
| FC1(CBr)COCO1 | 33 |
| C=CC(F)(Br)OCO | 88 |
| OCOC/C=C(/F)Br | 130 |